Loss of hydrogen fluoride: 7 computed examples (gas phase, electronic energies; products apart; closed-shell steps only; ±0.6 kcal/mol)

barrier, reaction energy in kcal/mol
C=CC(F)(CC)NC>>C=C/C(CC)=N\C.F  39.3  12.8
BC(=C=CCl)NCF>>BC(=C=CCl)N=C.F  50.5  18.5
FCC/N=C/C1CC1>>C=C/N=C/C1CC1.F  64.2  9.5
CN(C)C/N=C\CF>>C=C/N=C/N(C)C.F  70.0  -7.1
FC(F)(F)C/N=C\C1CC1>>F.FC(F)=C/N=C\C1CC1  74.0  29.2
FC/C=N/CS>>C=C=NCS.F  78.9  16.4
CS(=O)(=O)C/N=C/CF>>C=C=NCS(C)(=O)=O.F  82.7  17.2